Computed reactions, easiest found (electronic energies, gas phase; reactants and products apart; closed-shell steps only)

# C[C@@H]1CCN=C2CC[C@@H]21

| product | barrier (kcal/mol) | reaction energy (kcal/mol) | kind |
|---|---|---|---|
| CCC1=CC(C)CC=N1 | 72 ± 2 | -9 ± 1 |  |

---

# FC(F)(F)O[SiH2]Cl.O

| product | barrier (kcal/mol) | reaction energy (kcal/mol) | kind |
|---|---|---|---|
| OC(F)(F)F.O[SiH2]Cl | 24 ± 1 | -2 ± 1 |  |
| O[SiH](Cl)OC(F)(F)F.[H][H] | 32 ± 1 | -24 ± 1 |  |

---

# C=C(C)C(N)=O.ClC#CCCBr

| product | barrier (kcal/mol) | reaction energy (kcal/mol) | kind |
|---|---|---|---|
| CC(CC(Cl)=C=CCBr)C(N)=O | 25 ± 1 | -33 ± 1 | addition |
| C=C(C/C(=C/Cl)CCBr)C(N)=O | 31 ± 1 | -45 ± 1 | addition |
| C=C(C)C(N)OC(Cl)=C=CCBr | 50 ± 1 | 7 ± 1 | addition |

---

# O=[N+]([O-])[SiH2]Cl.P

| product | barrier (kcal/mol) | reaction energy (kcal/mol) | kind |
|---|---|---|---|
| Cl[SiH2]N1O[PH3]O1 | 29 ± 1 | -1 ± 1 | [3+1] cycloaddition |
| ON(OP)[SiH2]Cl | 35 ± 2 | -11 ± 1 | addition |

---

# C=CN(OCO)C(O)CC

| product | barrier (kcal/mol) | reaction energy (kcal/mol) | kind |
|---|---|---|---|
| C/C=C\O.C/C=N\OCO | 55 ± 1 | 11 ± 1 |  |
| C=CN(O)C(O)CC.C=O | 60 ± 1 | 21 ± 1 | loss of formaldehyde |
| CCC(O)N1CCOCO1 | 80 ± 1 | -8 ± 1 |  |

---

# C=CC[SiH2]Cl.F

| product | barrier (kcal/mol) | reaction energy (kcal/mol) | kind |
|---|---|---|---|
| C=CC[SiH2]F.Cl | 30 ± 1 | -8 ± 1 |  |
| C=CC.F[SiH2]Cl | 31 ± 1 | -33 ± 1 |  |
| C=CC[SiH](F)Cl.[H][H] | 35 ± 1 | -31 ± 1 |  |
| CC(F)C[SiH2]Cl | 43 ± 1 | -16 ± 1 | addition |
| FCCC[SiH2]Cl | 51 ± 1 | -12 ± 1 | addition |